Computed reactions, easiest found (electronic energies, gas phase; reactants and products apart; closed-shell steps only; from a machine-learned potential)

Reactant: BrC1=C[C@H]2O[C@@H]12.C=C(Cl)C(O)F
Product: C=C(Cl)[C@@H](F)O[C@]1(Br)C[C@H]2O[C@H]21
Barrier: 42.2 ± 0.9 kcal/mol
Reaction energy: -34.6 ± 0.8 kcal/mol


Reactant: CCC(C)(O)CCC(C)(C)S
Product: CC(C)=S.CCC(C)(O)CC
Barrier: 75.7 ± 0.8 kcal/mol
Reaction energy: 19.4 ± 0.8 kcal/mol

Reactant: CCC(C)(O)CCC(C)(C)S
Product: C.CCC(=O)CCC(C)(C)S
Barrier: 87.9 ± 0.8 kcal/mol
Reaction energy: 7.2 ± 0.8 kcal/mol

Reactant: CCC(C)(O)CCC(C)(C)S
Product: C.CCC(C)(O)CCC(C)=S
Barrier: 89.8 ± 2.2 kcal/mol
Reaction energy: 17.0 ± 0.8 kcal/mol

Reactant: CCC(C)(O)CCC(C)(C)S
Product: C/C=C(\C)O.CCC(C)(C)S
Barrier: 113.3 ± 0.8 kcal/mol
Reaction energy: 21.1 ± 0.8 kcal/mol

Reactant: CCC(C)(O)CCC(C)(C)S
Product: C=CC(C)(C)S.CCC(C)O
Barrier: 114.7 ± 0.8 kcal/mol
Reaction energy: 26.3 ± 0.8 kcal/mol


Reactant: C[C@H]1C[C@@H]1[C@H](S)OC=S
Product: C[C@H]1C[C@@H]1C=S.O=CS
Barrier: 25.2 ± 0.6 kcal/mol
Reaction energy: 11.2 ± 0.6 kcal/mol

Reactant: C[C@H]1C[C@@H]1[C@H](S)OC=S
Product: C[C@H]1C[C@@H]1C=S.OC=S
Barrier: 50.1 ± 0.6 kcal/mol
Reaction energy: 12.1 ± 0.6 kcal/mol

Reactant: C[C@H]1C[C@@H]1[C@H](S)OC=S
Product: C=S.C[C@H]1C[C@@H]1C(=O)S
Barrier: 63.1 ± 0.6 kcal/mol
Reaction energy: 10.2 ± 0.6 kcal/mol


Reactant: C=C1C(O)=NCC1Br
Product: C=C1C(=O)NCC1Br
Barrier: 42.1 ± 0.6 kcal/mol
Reaction energy: -9.9 ± 0.6 kcal/mol

Reactant: C=C1C(O)=NCC1Br
Product: Br.C=C1C=CN=C1O
Barrier: 52.7 ± 2.1 kcal/mol
Reaction energy: 17.5 ± 0.6 kcal/mol

Reactant: C=C1C(O)=NCC1Br
Product: CC1=C(O)N=CC1Br
Barrier: 79.8 ± 0.6 kcal/mol
Reaction energy: 4.3 ± 0.6 kcal/mol

Reactant: C=C1C(O)=NCC1Br
Product: C=N/C(O)=C1/CC1Br
Barrier: 81.2 ± 0.6 kcal/mol
Reaction energy: 48.5 ± 0.6 kcal/mol

Reactant: C=C1C(O)=NCC1Br
Product: C=CC(Br)CN=C=O
Barrier: 83.8 ± 0.6 kcal/mol
Reaction energy: 2.3 ± 0.6 kcal/mol


Reactant: C=C1CNSC1(N)CC
Product: C=C(CNS)C(=N)CC
Barrier: 49.1 ± 0.7 kcal/mol
Reaction energy: 13.1 ± 0.7 kcal/mol

Reactant: C=C1CNSC1(N)CC
Product: C=C1CNS/C1=C\C.N
Barrier: 75.9 ± 0.6 kcal/mol
Reaction energy: 12.5 ± 0.6 kcal/mol

Reactant: C=C1CNSC1(N)CC
Product: CC[C@]1(N)SN2C[C@@]21C
Barrier: 85.2 ± 0.6 kcal/mol
Reaction energy: 21.3 ± 0.6 kcal/mol

Reactant: C=C1CNSC1(N)CC
Product: C[C@]12CC[C@@]1(N)SNC2
Barrier: 99.7 ± 0.6 kcal/mol
Reaction energy: -1.7 ± 0.6 kcal/mol

Reactant: C=C1CNSC1(N)CC
Product: N[C@]12CCC[C@@H]1CNS2
Barrier: 103.5 ± 0.6 kcal/mol
Reaction energy: -5.8 ± 0.6 kcal/mol


Reactant: CC1=C(F)CC=C1S
Product: CC1=C(S)CC=C1F
Barrier: 32.6 ± 0.6 kcal/mol
Reaction energy: -1.6 ± 0.6 kcal/mol

Reactant: CC1=C(F)CC=C1S
Product: CC1=C(S)C=CC1F
Barrier: 36.5 ± 0.6 kcal/mol
Reaction energy: 3.7 ± 0.6 kcal/mol

Reactant: CC1=C(F)CC=C1S
Product: CC1=C=CC=C1S.F
Barrier: 93.2 ± 0.6 kcal/mol
Reaction energy: 77.3 ± 2.1 kcal/mol


Reactant: C[C@H]1C=C=C[C@H](F)C1
Product: C#C/C=C/F.C=CC
Barrier: 47.7 ± 0.6 kcal/mol
Reaction energy: 18.4 ± 0.6 kcal/mol

Reactant: C[C@H]1C=C=C[C@H](F)C1
Product: C=C=CC(F)/C=C/C
Barrier: 59.8 ± 0.6 kcal/mol
Reaction energy: -7.2 ± 0.6 kcal/mol

Reactant: C[C@H]1C=C=C[C@H](F)C1
Product: CC1C=C=CC=C1.F
Barrier: 60.6 ± 0.6 kcal/mol
Reaction energy: 13.1 ± 0.6 kcal/mol

Reactant: C[C@H]1C=C=C[C@H](F)C1
Product: F[C@@H]1C[C@@H]2C=C[C@H]1C2
Barrier: 88.1 ± 0.6 kcal/mol
Reaction energy: -43.4 ± 0.6 kcal/mol


Reactant: O[SiH2]CC1(F)CO1
Product: C=C(F)CO[SiH2]O
Barrier: 32.2 ± 0.5 kcal/mol
Reaction energy: -30.4 ± 0.5 kcal/mol

Reactant: O[SiH2]CC1(F)CO1
Product: C=C1CO1.O[SiH2]F
Barrier: 33.2 ± 0.5 kcal/mol
Reaction energy: -7.1 ± 0.5 kcal/mol

Reactant: O[SiH2]CC1(F)CO1
Product: F.O[SiH2]/C=C1/CO1
Barrier: 62.4 ± 0.5 kcal/mol
Reaction energy: 24.5 ± 0.5 kcal/mol

Reactant: O[SiH2]CC1(F)CO1
Product: O=CC(F)C[SiH2]O
Barrier: 62.5 ± 2.1 kcal/mol
Reaction energy: -12.9 ± 0.5 kcal/mol

Reactant: O[SiH2]CC1(F)CO1
Product: OC/C(F)=C/[SiH2]O
Barrier: 64.0 ± 0.5 kcal/mol
Reaction energy: -5.8 ± 0.5 kcal/mol


Reactant: CO[C]C1=NS1.OCO
Product: COC(OCO)C1=NS1
Barrier: 9.5 ± 0.7 kcal/mol
Reaction energy: -58.5 ± 0.7 kcal/mol

Reactant: CO[C]C1=NS1.OCO
Product: CO/C(OCO)=C1/NS1
Barrier: 11.9 ± 0.7 kcal/mol
Reaction energy: -50.9 ± 0.7 kcal/mol


Reactant: COC[C@H]1B[C@@H]1C
Product: C/[O+]=C/[C@H]1[BH2-][C@@H]1C
Barrier: 10.1 ± 0.5 kcal/mol
Reaction energy: -15.6 ± 0.5 kcal/mol

Reactant: COC[C@H]1B[C@@H]1C
Product: BC(C=C)COC
Barrier: 12.7 ± 0.5 kcal/mol
Reaction energy: -10.3 ± 0.5 kcal/mol


Reactant: CCC(C)(N)/C=N/C=N
Product: C[C@H]1[C@H](/N=C\N)[C@]1(C)N
Barrier: 46.6 ± 0.6 kcal/mol
Reaction energy: 7.5 ± 0.6 kcal/mol

Reactant: CCC(C)(N)/C=N/C=N
Product: CC[C@]1(N)C[C@@H]1/N=C\N
Barrier: 48.0 ± 0.6 kcal/mol
Reaction energy: 8.5 ± 0.6 kcal/mol

Reactant: CCC(C)(N)/C=N/C=N
Product: CCC(C)([NH3+])/[C-]=N/C=N
Barrier: 64.0 ± 0.6 kcal/mol
Reaction energy: 62.8 ± 0.6 kcal/mol

Reactant: CCC(C)(N)/C=N/C=N
Product: C=C(/C=N/C=N)CC.N
Barrier: 68.8 ± 0.6 kcal/mol
Reaction energy: 13.1 ± 0.6 kcal/mol


Reactant: C/N=C/C1CC1(C)C
Product: C=C(C)C/C=C/NC
Barrier: 53.7 ± 0.6 kcal/mol
Reaction energy: -0.6 ± 0.6 kcal/mol

Reactant: C/N=C/C1CC1(C)C
Product: CN/C=C1/CC1(C)C
Barrier: 71.1 ± 0.6 kcal/mol
Reaction energy: 16.3 ± 0.6 kcal/mol